Computed activation energies (gas phase, no zero-point energy; relative to separate molecules; closed-shell steps only; from a machine-learned potential)

reaction, barrier (kJ/mol)
C=C=NSN=C.ClC1CCNO1>>C=NS[N-]C(=C)[NH+]1CCC(Cl)O1,54 ± 4
CC(=S)c1ccncc1>>C=C([S-])C1=CC=[N+]=CC1,356 ± 9
CC(=S)c1ccncc1>>C=C=S.c1ccncc1,356 ± 3
CC(=S)c1ccncc1>>C/C(S)=C1/C=C=NC=C1,469 ± 3
CC(=S)c1ccncc1>>CC(=S)C1=C=CN=CC1,470 ± 3